Calculated reaction energies (gas phase, no zero-point energy; reactants and products apart; closed-shell steps only; ±0.7 kcal/mol)

reaction, reaction energy (kcal/mol)
C=C[C@@H](N)[C@@H](CC)OCBr>>C=CC(N)/C=C/C.OCBr  18
C=C[C@@H](N)[C@@H](CC)OCBr>>C[C@H]1CC[C@@H](OCBr)[C@@H]1N  -17
C=C[C@@H](N)[C@@H](CC)OCBr>>C=C[C@@H](N)[C@@H](CCBr)OC  4
C=C[C@@H](N)[C@@H](CC)OCBr>>C=C.CCC(C=N)OCBr  22
C=C[C@@H](N)[C@@H](CC)OCBr>>C=CC=N.CCCOCBr  18
CC(=O)C1(F)COC1=O>>C=C(F)C(C)=O.O=C=O  -21
CC(=O)C1(F)COC1=O>>CC1=C(F)C(=O)OCO1  -3
CC(=O)C1(F)COC1=O>>CC(=O)OCC(F)=C=O  13
CC(=O)C1(F)COC1=O>>C=C(O)C1(F)COC1=O  10
CC(=O)C1(F)COC1=O>>C=C=O.OC1=C(F)CO1  65
CC(=O)C1(F)COC1=O>>CC(=O)C(F)C=O.[C-]#[O+]  5
C#CC(=C)NC.S=CC(S)SS>>C#C[C@@](C)(NC)S[C@@H](C=S)SS  -20
C#CC(=C)NC.S=CC(S)SS>>C=C=C(CSC(C=S)SS)NC  -22
C#CC(=C)NC.S=CC(S)SS>>CNC1=C(CSC(C=S)SS)C1  -7
C#CC(=C)NC.S=CC(S)SS>>C=C(NC)C(=C)SC(C=S)SS  -41
CNOC(C)C=C=O>>C/C=C\C(=O)ONC  -21
CNOC(C)C=C=O>>C=N.CC(O)C=C=O  -16